[1,3] shift of a group: 9 computed examples (gas phase, no zero-point energy; closed-shell steps only; machine-learned potential, ±0.6 kcal/mol)

reaction energy in kcal/mol
NPC1=C([C@@H](N)O)[C@H](Cl)CO1 → NP[C@]1(Cl)OCC=C1[C@@H](N)O: +0.1
CCNC(=C=O)C(C)(C)F → CCN/C(C(C)=O)=C(\C)F: -10.6
CSC(N)(Cl)C(C)C → C[NH2+]C([S-])(Cl)C(C)C: +21.4
C=CC(OC=N)C(F)(F)F → C=CC(NC=O)C(F)(F)F: -16.7
C=C[C@@H]1C[C@H]1N=C(F)F → C=CC1C=NC(F)(F)C1: -28.4
CON1CCCC1=C=O → COC(=O)C1=NCCC1: -66.2
C=CC(OC=N)N(C)C → C=CC(NC=O)N(C)C: -12.8
CCCC#CCCl → C=C=C(Cl)CCC: -0.2
NNC(N)N=C=O → NN/C=N/C(N)=O: -16.6